Isomers by computed energy, eV (electronic energies, gas phase; best shapes found)

C=C1CC/C1=C(\C)C=N < C=C1CC/C1=C(/C)C=N < C=C1CC(C)(C=N)C1=C < CC1(C=N)CC2=C1CC2 < C[C@@]12C=C3CC[C@]31[C@@H]2N
0.00, 0.03 ± 0.03, 0.18 ± 0.03, 1.92 ± 0.03, 2.85 ± 0.03

---

C=NS[C@@H]1N2N=CN[C@@]12F < C=NS[C@@H]1[C@@H]2N=N[C@@]1(F)N2 < C=N/[S+]=C/C1[N-]N=C(F)N1
0.00, 0.43 ± 0.03, 1.45 ± 0.10

---

C=C[C@@H]1C(=O)CC(C)(C)[C@H]1N < CC1(C)CC(=O)CC=CC1N < CC(C)=CC(=O)C(C)/C=C\N < C/C=C\C1NC(O)=CC1(C)C < C/C=C\C(N)C(C)(C)C=C=O
0.00, 0.01 ± 0.03, 0.34 ± 0.03, 0.48 ± 0.03, 0.96 ± 0.03

---

NC[C@@H]1CCC(=O)[C@@H](F)O1 < N/C=C\CCC(=O)C(O)F < N/C=C/CCC(=O)C(O)F < NC[C@@H]1CC=C(O)[C@@H](F)O1 < NCC(=O)CC/C(O)=C/F < C=C[C@@H](CN)O[C@H](F)C=O < NCC1CCC([O-])=C(F)[OH+]1
0.00, 0.15 ± 0.03, 0.24 ± 0.03, 0.29 ± 0.03, 0.51 ± 0.03, 1.26 ± 0.03, 3.06 ± 0.03